[1,5] shift of a group, calculated (gas phase, no zero-point energy; closed-shell steps only)

(barrier, reaction energy; kcal/mol)
- COC1=C(O)C=CC1CCl → COC1(CCl)C=CC=C1O: 49.9 ± 0.7, +3.4 ± 0.7
- O=C(Cl)N=C1CC1 → C=C1COC(Cl)=N1: 29.1 ± 0.5, -17.8 ± 0.5
- C=C/C(=C\OCC)CC → CCC/C=C(\C=O)CC: 58.7 ± 0.4, -16.5 ± 0.4
- C=C(C)/C(NO)=C(/N)CCC → C=C(N)/C(NO)=C(/C)CCC: 72.2 ± 0.8, +0.8 ± 0.8
- Bc1c(C)nc(C=N)n1C → BC1(C)N=C(C=N)N=C1C: 72.7 ± 0.7, +22.0 ± 0.7
- NC1N=C(F)C=C1[SiH3] → NC1([SiH3])C=NC(F)=C1: 46.7 ± 0.6, +11.8 ± 0.6